Computed barriers and reaction energies (gas phase, no zero-point energy; reactants and products apart; ±3 kJ/mol)

reactant: NO/C(=N/[CH2:2][Cl:3])[OH:1]
product: NOC(N=[CH2:2])=[O:1].[ClH:3]
bonds: broken O1–H4, C2–Cl3; formed Cl3–H4
barrier: 63 kJ/mol
reaction energy: 30 kJ/mol

reactant: CN1O[NH:3]C1=[S:4].CO[C:1](CS)=[O:2]
product: CO[C:1](CS)([OH:2])[S:4]C1=[N:3]ON1C
bonds: broken N3–H5; formed C1–S4, O2–H5
barrier: 52 kJ/mol
reaction energy: 18 kJ/mol